Isomers, calculated energies in kcal/mol (gas phase, no zero-point energy; best shapes found; from a machine-learned potential, ±0.6 kcal/mol)

C=CN(C)C(Cl)=C=C=O  0.0
C=CN(C)C(=O)C#CCl  3.4
C/N=C/CC(Cl)=C=C=O  5.5